Lowest calculated barriers found (electronic energies, gas phase; reactants and products apart; closed-shell steps only)

reaction, barrier, reaction energy (kcal/mol)
COC(C)(N)C1=CN1O >> CO[C@](C)(N)[C@@]1(O)C=N1  20.5 ± 0.6  -57.9 ± 0.6
COC(C)(N)C1=CN1O >> CO[C@](C)(N)C1=N[C@@H]1O  24.1 ± 0.6  -55.7 ± 0.6
COC(C)(N)C1=CN1O >> C=C(N=O)C(C)(N)OC  34.4 ± 2.1  -33.7 ± 0.6
COC(C)(N)C1=CN1O >> C/C(N)=C1\CN1O.C=O  39.7 ± 0.6  -5.6 ± 0.6
CO[N+](=O)[O-].CS >> CO.CS[N+](=O)[O-]  38.1 ± 0.6  -17.6 ± 0.5
CO[N+](=O)[O-].CS >> CON(O)OSC  40.9 ± 0.5  +11.3 ± 0.5
CO[N+](=O)[O-].CS >> CO[N+]([O-])(O)SC  43.6 ± 0.6  +17.7 ± 0.5
CO[N+](=O)[O-].CS >> CON=O.C[SH]=O  47.8 ± 0.5  -2.8 ± 0.5
N#CC(CCO)Cc1ccc(N)cc1 >> C=C1C=CC(N)=CC1N=C=CCCO  71.0 ± 1.0  +62.4 ± 1.0
CC#CCC(C#N)c1ccc(F)cc1 >> CC1=C2C[C@H](C#N)C3=C[C@H]1C(F)=C[C@@H]32  72.8 ± 1.0  +50.1 ± 1.0
CC#CCC(C#N)c1ccc(F)cc1 >> C#C/C(C)=N\C=C\c1ccc(F)cc1  95.0 ± 1.0  +17.0 ± 1.0
FC=C=CC#CCS >> F/C=C\C=C=C1CS1  41.0 ± 0.6  -14.8 ± 0.6
FC=C=CC#CCS >> C=C=C=C/C(S)=C\F  59.2 ± 0.6  -13.1 ± 0.6
FC=C=CC#CCS >> FC=C=C/C=C1\CS1  63.7 ± 0.6  -10.4 ± 0.6
FC=C=CC#CCS >> C=C=C=C=C=CF.S  69.3 ± 0.6  +28.2 ± 0.6
FC=C=CC#CCS >> FC#CC=C=CCS  71.0 ± 0.6  +12.1 ± 0.6
FC=C=CC#CCS >> C#CC=C=C(F)CS  78.2 ± 0.6  -1.6 ± 0.6
C[C@]1(C#N)NCOC[C@H]1C=O >> C=C(C=O)C(C)(C#N)NCO  64.8 ± 0.8  +7.1 ± 0.8
C[C@]1(C#N)NCOC[C@H]1C=O >> C=N[C@](C)(C#N)[C@H](C=O)CO  67.6 ± 0.8  +10.8 ± 0.8
C[C@]1(C#N)NCOC[C@H]1C=O >> C[C@]12[C]N[C@H](OCN1)[C@H]2C=O  87.9 ± 0.8  +39.4 ± 0.8
C[C@]1(C#N)NCOC[C@H]1C=O >> C[C@@]1(C#N)[C@H]2COCN1[C@@H]2O  95.6 ± 0.8  +20.8 ± 0.8